Loss of ethane, calculated (electronic energies, gas phase; closed-shell steps only; machine-learned potential)

(barrier; kJ/mol)
CCCC1=C(NN)C(C)C=C1 | C=C1C=CC(C)/C1=N\N.CC | 293 ± 3
CCCC1=C(O)CO1 | C=C1OCC1=O.CC | 308 ± 1
CCC(O)(O)C(Cl)CS | CC.O=C(O)C(Cl)CS | 344 ± 3
CCC(C)PC/C=N\CN | C/C=P\C/C=N\CN.CC | 369 ± 9
CC[C@@](O)(CNC)[C@H]1CCO1 | CC.CNCC(=O)C1CCO1 | 371 ± 3
CC[C@@](C)(S)C[C@@](O)(F)C#N | CC.CC(=S)CC(O)(F)C#N | 372 ± 9
CCC(=C=CN)C(C)(O)CC | CC.CCC(=C=CN)C(C)=O | 373 ± 3
C=CC(O)(CC)C(=C)O | C=CC(=O)C(=C)O.CC | 378 ± 2
CC[C@@H](O)[C@H](F)C#CC#CO | CC.O=CC(F)C#CC#CO | 386 ± 3
CCCNC(=O)C(C)Cl | C=NC(=O)C(C)Cl.CC | 422 ± 3
CCNC(=N)CC | CC.CCNC#N | 443 ± 2
CCC(C)(CCS)C1CC1 | CC.CC(CCS)=C1CC1 | 512 ± 3